Calculated reaction path (electronic energies, gas phase; from a machine-learned potential, ±0.02 eV)

BCSC(C)C(C)C → CC1C[BH2-][S+](C)C1C

23
reactant, positions in Å
B -0.85 1.62 1.82
C -0.03 2.35 0.72
S -0.38 1.95 -1.01
C 0.21 0.24 -1.19
C 1.72 0.13 -0.99
C -0.60 -0.81 -0.41
C -0.08 -1.07 1.00
C -0.64 -2.13 -1.18
H -0.42 1.55 2.93
H -1.96 1.24 1.60
H -0.37 3.39 0.81
H 1.05 2.39 0.90
H -0.00 0.08 -2.26
H 2.00 0.39 0.02
H 2.24 0.80 -1.68
H 2.06 -0.89 -1.18
H -1.63 -0.43 -0.34
H -0.80 -1.66 1.57
H 0.86 -1.62 0.97
H 0.13 -0.16 1.57
H 0.37 -2.52 -1.34
H -1.20 -2.89 -0.63
H -1.11 -2.00 -2.16

23
transition state, 1.47 eV above the reactant
B -0.75 1.01 1.77
C 0.13 2.17 0.71
S -0.26 1.98 -1.06
C 0.16 0.21 -1.31
C 1.67 -0.01 -1.22
C -0.67 -0.73 -0.41
C -0.34 -0.57 1.08
C -0.53 -2.18 -0.85
H -0.32 1.11 2.87
H -1.88 1.18 1.48
H -0.40 3.05 1.05
H 1.19 2.31 0.88
H -0.16 0.05 -2.34
H 2.06 0.22 -0.23
H 2.18 0.63 -1.93
H 1.92 -1.05 -1.45
H -1.71 -0.43 -0.54
H -1.03 -1.15 1.69
H 0.66 -0.95 1.30
H 0.12 0.78 0.92
H 0.48 -2.56 -0.66
H -1.22 -2.81 -0.29
H -0.74 -2.30 -1.91

23
product, -0.76 eV relative to the reactant
B -1.35 0.88 1.33
C 0.93 2.46 0.31
S -0.57 1.69 -0.33
C -0.01 0.09 -1.07
C 1.49 -0.09 -1.06
C -0.79 -0.98 -0.29
C -0.75 -0.61 1.19
C -0.31 -2.39 -0.61
H -0.95 1.59 2.22
H -2.54 0.94 1.13
H 0.58 3.35 0.83
H 1.59 2.75 -0.50
H -0.36 0.13 -2.10
H 1.89 -0.20 -0.05
H 2.00 0.74 -1.55
H 1.74 -0.99 -1.62
H -1.84 -0.91 -0.61
H -1.34 -1.33 1.77
H 0.28 -0.71 1.56
H 1.43 1.80 1.01
H 0.70 -2.56 -0.22
H -0.97 -3.12 -0.14
H -0.29 -2.59 -1.68

Bond lengths, start to saddle to product (Å; atoms in order): B1–C2 1.56, 1.80, 2.96; C7–H20 1.09, 1.43, 3.26; B1–S3 2.89, 3.03, 2.01; B1–C7 2.92, 1.77, 1.61; C2–H20 2.65, 1.41, 1.09